Loss of acetone, calculated (electronic energies, gas phase; products apart; closed-shell steps only; machine-learned potential)

barrier, reaction energy in kJ/mol
C=C(C)OC(C)(C)C#CCO → C=C(C)C#CCO.CC(C)=O: 182 ± 2, 3 ± 2
C=C(C)OC(=C)/N=C/C → C#C/N=C/C.CC(C)=O: 252 ± 3, 102 ± 3
CC(=O)CC(O)C(C)=O → CC(=O)C=O.CC(C)=O: 413 ± 2, 87 ± 2
CC(=O)CC(O)C(=O)CCN → CC(C)=O.NCCC(=O)C=O: 404 ± 3, 88 ± 3